Isomers by computed energy, kJ/mol (gas phase, no zero-point energy; best shapes found; machine-learned potential, ±2 kJ/mol)

isomer,energy
C/C=C(/CC)C(=O)S,0
C/C=C(/CC)C(O)=S,8
CCC1(CC)SC1=O,19
CCC1=C(O)SC1C,59
C=C/C(CC)=C(/O)S,62

isomer,energy
C[C@@]1(N)OCO[C@@]1(C)N,0
C[C@@]1(N)OCOC[C@H]1N,22
CC(=N)C(C)(N)OCO,41
C=C(N)C(C)(N)OCO,54

isomer,energy
C[C@@H](N)[C@@H]1CCNC1=O,0
CC(N)C(=C=O)CCN,163
C[C@@H](N)[C@@]1(C=O)C[C@@H]1N,167
NCC[C@@]1(C=O)C[C@@H]1N,177
CC(N)OC#CCCN,280

isomer,energy
CC(=O)C(C)N=O,0
C/C=N/OCC=O,2
CC(CC=O)N=O,17
C/C(=N/O)C1CO1,40
C/C(=C/CO)N=O,53
C/C=C/OCN=O,106
C[C@@H](N=O)[C@@H]1CO1,116